Computed reactions, easiest found (electronic energies, gas phase; relative to separate molecules; machine-learned potential, ±4 kJ/mol)

From C=C(P)C#CBr.CNCSCN

| product | barrier (kJ/mol) | reaction energy (kJ/mol) | kind |
|---|---|---|---|
| CN(CSCN)CC(P)C#CBr | 153 | -60 | addition |